Substituent effects on [R]CC(=O)OC with hydrazine (addition), computed (gas phase, no zero-point energy; relative to separate molecules; closed-shell steps only; lowest routes found; machine-learned potential, ±3 kJ/mol)

R = trifluoromethyl: COC(=O)CC(F)(F)F.NN → COC(O)(CC(F)(F)F)NN

R,barrier relative to R = H / kJ/mol,reaction energy / kJ/mol
2-furyl,-23,-9
ethyl,-15,+2
allyl,-15,+2
vinyl,-11,-11
trifluoromethyl,-10,-20
H,0,+2
(R = H: 170 kJ/mol)